Calculated reactions (electronic energies, gas phase; reactants and products apart; closed-shell steps only)

NC[C@]1(F)C[C@:1](N)([CH2:2][SiH3:3])[O:4]1 → NCC(F)(C[C:1](N)=[CH2:2])[O:4][SiH3:3] (rearrangement): broken C1-O4, C2-Si3; formed Si3-O4; energy change -25.0 ± 0.7 kcal/mol, barrier 15.1 ± 0.7 kcal/mol

NC[C@:1]1(F)[CH2:2][C@:3](N)(C[SiH3])[O:4]1 → NC[C:1](F)=[CH2:2].N[C:3](C[SiH3])=[O:4] (retro-[2+2] cycloaddition): broken C1-O4, C2-C3; energy change 3.9 ± 0.7 kcal/mol, barrier 60.2 ± 0.7 kcal/mol

* * *

COC[C:1](C)=[CH2:2].c1c[cH:4]o[cH:3]1 → COC[C@:1]1(C)[CH2:2][C@@H:4]2C=C[C@H:3]1O2 ([4+2] cycloaddition): formed C1-C3, C2-C4; energy change -12.8 ± 0.4 kcal/mol, barrier 25.3 ± 0.4 kcal/mol

COCC([CH3:1])=[CH2:2].c1c[cH:3][cH:4]o1 → COCC(=[CH2:1])[CH2:2][CH:3]1C=CO[CH2:4]1 (addition): broken C1-H5; formed C2-C3, H5-C4; energy change -3.7 ± 0.4 kcal/mol, barrier 47.3 ± 0.4 kcal/mol

C=C(C)CO[CH3:1].c1c[cH:3]o[cH:2]1 → C=C(C)CO[CH2:1][CH:3]1C=C[CH2:2]O1 (addition): broken C1-H4; formed C1-C3, H4-C2; energy change -5.4 ± 0.4 kcal/mol, barrier 67.5 ± 0.4 kcal/mol

* * *

COC[CH2:1][F:2].[SiH4:3] → COC[CH3:1].[F:2][SiH3:3] (exchange): broken C1-F2, Si3-H4; formed C1-H4, F2-Si3; energy change -52.0 ± 0.4 kcal/mol, barrier 64.5 ± 0.4 kcal/mol

C[O:2][CH2:1]CF.[SiH4:3] → C[O:2][SiH3:3].FC[CH3:1] (exchange): broken C1-O2, Si3-H4; formed C1-H4, O2-Si3; energy change -39.1 ± 0.4 kcal/mol, barrier 66.2 ± 0.5 kcal/mol

FCC[O:1][CH3:2].[SiH4:3] → FCC[O:1][SiH3:3].[CH4:2] (exchange): broken O1-C2, Si3-H4; formed O1-Si3, C2-H4; energy change -42.3 ± 0.4 kcal/mol, barrier 66.8 ± 0.5 kcal/mol

COC[CH2:1]F.[SiH4:2] → COC[CH:1](F)[SiH3:2].[H:3][H:4] (exchange): broken C1-H3, Si2-H4; formed C1-Si2, H3-H4; energy change 9.3 ± 0.4 kcal/mol, barrier 80.5 ± 0.4 kcal/mol

* * *

COCC[NH2:1].[PH3:2] → COCC[NH:1][PH2:2].[H:3][H:4] (exchange): broken N1-H3, P2-H4; formed N1-P2, H3-H4; energy change 9.7 ± 0.4 kcal/mol, barrier 64.2 ± 0.4 kcal/mol

* * *

OC[CH:2](C=[CH2:1])[O:3][CH2:4]OCF → FCO[CH:4]=[O:3].OC/[CH:2]=C\[CH3:1] (fragmentation): broken C2-O3, C4-H5; formed C1-H5; energy change -7.5 ± 0.7 kcal/mol, barrier 47.5 ± 0.7 kcal/mol

C=CC(CO)O[CH2:1][O:2][CH2:3][F:4] → C=CC(CO)O[CH2:1][F:4].[O:2]=[CH2:3] (loss of formaldehyde): broken C1-O2, C3-F4; formed C1-F4; energy change 12.9 ± 0.7 kcal/mol, barrier 59.4 ± 0.7 kcal/mol

C=C[CH:1](OCOCF)[CH2:2][OH:3] → C=C[C:1](OCOCF)=[CH2:2].[OH2:3] (loss of water): broken C1-H4, C2-O3; formed O3-H4; energy change 7.4 ± 0.7 kcal/mol, barrier 73.7 ± 0.7 kcal/mol

FCOCOC(C[OH:3])[CH:2]=[CH2:1] → FCOCOC1C[O:3][CH2:1][CH2:2]1 (rearrangement): broken O3-H4; formed C1-O3, C2-H4; energy change -9.2 ± 0.7 kcal/mol, barrier 75.2 ± 0.7 kcal/mol

C=[CH:1][CH:2](CO)[O:3]COCF → C=[C:1]=[CH:2]CO.FCOC[OH:3] (fragmentation): broken C1-H4, C2-O3; formed O3-H4; energy change 25.2 ± 0.7 kcal/mol, barrier 81.5 ± 0.7 kcal/mol

* * *

COCc1ccc([C:1]#[N:2])cc1.[ClH:3] → COCc1ccc([C:1](=[NH:2])[Cl:3])cc1 (addition): broken Cl3-H4; formed C1-Cl3, N2-H4; energy change -4.2 ± 0.8 kcal/mol, barrier 34.7 ± 0.9 kcal/mol

COCc1ccc(C#N)[cH:2][cH:1]1.[ClH:3] → COCC1=CC=C(C#N)[CH:2]([Cl:3])[CH2:1]1 (addition): broken Cl3-H4; formed C1-H4, C2-Cl3; energy change 13.1 ± 0.8 kcal/mol, barrier 51.4 ± 0.9 kcal/mol

COC[c:1]1cc[c:2](C#N)cc1.[ClH:3] → COC[C@@H:1]1C=C[C@@:2](C#N)([Cl:3])C=C1 (addition): broken Cl3-H4; formed C1-H4, C2-Cl3; energy change 23.9 ± 0.8 kcal/mol, barrier 53.7 ± 0.9 kcal/mol

COCc1cc[c:1](C#N)[cH:2]c1.[ClH:3] → COCC1=C[C@@H:2]([Cl:3])[C@H:1](C#N)C=C1 (addition): broken Cl3-H4; formed C1-H4, C2-Cl3; energy change 18.8 ± 0.8 kcal/mol, barrier 54.7 ± 0.9 kcal/mol

COCc1cc[c:1](C#N)[cH:2]c1.[ClH:3] → COCC1=C[CH2:2][C:1](C#N)([Cl:3])C=C1 (addition): broken Cl3-H4; formed C1-Cl3, C2-H4; energy change 21.8 ± 0.8 kcal/mol, barrier 56.7 ± 0.9 kcal/mol

* * *

CC([CH2:1][O:2]C)=[CH2:3].[SH2:4] → CC(=[CH2:1])[CH2:3][SH:4].C[OH:2] (exchange): broken C1-O2, S4-H5; formed O2-H5, C3-S4; energy change -5.2 ± 0.5 kcal/mol, barrier 41.1 ± 0.5 kcal/mol

COC[C:1](C)=[CH2:2].[SH2:3] → COC[C:1](C)([CH3:2])[SH:3] (addition): broken S3-H4; formed C1-S3, C2-H4; energy change -22.6 ± 0.5 kcal/mol, barrier 44.0 ± 0.5 kcal/mol

COC[C:1](C)=[CH2:2].[SH2:3] → COC[CH:1](C)[CH2:2][SH:3] (addition): broken S3-H4; formed C1-H4, C2-S3; energy change -20.2 ± 0.5 kcal/mol, barrier 51.3 ± 0.5 kcal/mol

C=C(C)C[O:1][CH3:2].[SH2:3] → C=C(C)C[OH:1].[CH3:2][SH:3] (exchange): broken O1-C2, S3-H4; formed O1-H4, C2-S3; energy change -6.4 ± 0.5 kcal/mol, barrier 65.7 ± 0.5 kcal/mol

* * *

CN(C)[CH:4]=[CH2:3].COCc1c[cH:1]nc[cH:2]1 → COCC1=C[C@H:1]2N=C[C@@H:2]1[C@@H:4](N(C)C)[CH2:3]2 ([4+2] cycloaddition): formed C1-C3, C2-C4; energy change -0.2 ± 1.0 kcal/mol, barrier 30.3 ± 1.0 kcal/mol